Isomers, calculated energies in kcal/mol (electronic energies, gas phase; best shapes found; machine-learned potential, ±0.7 kcal/mol)

isomer,energy
O=C=C1/C(=C/Br)P1CO,0.0
O=C=CP(C#CBr)CO,0.5
OC#CP(C#CBr)CO,34.4

isomer,energy
N=CN[C@H]1C[C@H](F)N=C1Br,0.0
N=C(Br)[C@H]1N=CN[C@H]1CF,3.8
N=CNC(F)/C=C/C(=N)Br,13.4
N=C(Br)C(/C=C\F)/N=C/N,16.1
N=CNC(/C=C\F)C(=N)Br,17.0